Computed reactions and their energies (gas phase, no zero-point energy; products apart; ±0.6 kcal/mol)

reaction, reaction energy (kcal/mol)
C=C1CC=C1C(N)=O >> C=C=C(C=C)C(N)=O  +3.0
C=C1CC=C1C(N)=O >> C=C1CC=C1C(=N)O  +11.2
C=C1CC=C1C(N)=O >> C=C1CCC12NC2=O  +31.3
C=C1CC=C1C(N)=O >> C=C1C=CC1.N=C=O  +18.4
C=C1CC=C1C(N)=O >> CC1=CC=C1C(N)=O  +29.8